Calculated start, saddle point and product (gas phase, no zero-point energy; from a machine-learned potential, ±0.6 kcal/mol)

C=C1C(C)C1(C)C → C/C=C1\CC1(C)C ([1,3] shift of a group)

Start (Å)
C 1.46 0.52 -1.80
C 0.63 0.03 -0.89
C 0.34 -1.02 0.10
C 1.23 -1.24 1.29
C -0.57 0.22 -0.06
C -0.56 1.30 0.99
C -1.92 -0.01 -0.70
H 1.27 1.47 -2.27
H 2.35 -0.02 -2.09
H -0.11 -1.93 -0.30
H 2.05 -1.91 1.03
H 0.68 -1.67 2.12
H 1.68 -0.30 1.62
H -0.93 2.24 0.57
H 0.43 1.49 1.39
H -1.22 1.03 1.82
H -2.27 0.90 -1.19
H -2.65 -0.30 0.06
H -1.87 -0.80 -1.45

Saddle point (Å), 41 kcal/mol above the start
C 1.42 0.46 -0.81
C 0.45 -0.04 0.09
C 0.56 -1.19 0.81
C 1.74 -2.11 0.74
C -0.82 0.70 -0.07
C -1.04 2.01 0.60
C -1.87 0.18 -0.98
H 1.35 1.47 -1.16
H 2.16 -0.18 -1.27
H -0.27 -1.47 1.45
H 2.10 -2.24 -0.28
H 1.49 -3.10 1.13
H 2.58 -1.73 1.33
H -1.29 2.80 -0.12
H -0.16 2.33 1.17
H -1.89 1.96 1.29
H -2.18 0.93 -1.72
H -2.78 -0.08 -0.42
H -1.54 -0.71 -1.51

Product (Å), -2 kcal/mol from the start
C 0.80 0.41 -1.00
C 0.31 -0.29 0.20
C 0.56 -1.16 1.16
C 1.87 -1.88 1.31
C -0.62 0.64 -0.44
C -0.89 1.96 0.23
C -1.77 0.08 -1.25
H 1.52 1.21 -0.87
H 0.89 -0.14 -1.92
H -0.21 -1.37 1.89
H 2.56 -1.58 0.53
H 1.73 -2.96 1.25
H 2.33 -1.67 2.28
H -1.15 2.72 -0.51
H -0.01 2.30 0.78
H -1.72 1.87 0.93
H -2.08 0.79 -2.02
H -2.63 -0.12 -0.60
H -1.49 -0.85 -1.73

Bond lengths, start to saddle to product (Å; atoms in order): C3–C5 1.54, 2.50, 2.69; C1–C5 2.68, 2.36, 1.54


CC(C)=C(N)/C(N)=C/Br → CC1(C)C(N)=C(N)C1Br (ring closure (ring of 4))

Start (Å)
C -0.45 -0.02 -1.89
C -0.79 0.44 -0.50
C -1.96 1.38 -0.42
C -0.08 0.14 0.60
N -0.27 0.79 1.83
C 1.06 -0.81 0.64
N 2.16 -0.39 1.38
C 0.94 -2.03 0.10
Br 2.37 -3.26 0.11
H 0.53 -0.50 -1.94
H -1.19 -0.72 -2.27
H -0.45 0.83 -2.57
H -2.62 1.24 -1.27
H -2.55 1.22 0.48
H -1.64 2.43 -0.42
H -0.13 0.19 2.63
H -1.15 1.29 1.90
H 3.00 -0.92 1.22
H 2.29 0.60 1.40
H 0.04 -2.38 -0.38

Saddle point (Å), 35 kcal/mol above the start
C 0.03 0.26 -1.85
C -0.63 0.19 -0.50
C -2.11 0.47 -0.54
C 0.09 0.46 0.71
N -0.16 1.50 1.60
C 0.98 -0.58 0.88
N 2.10 -0.63 1.70
C 0.41 -1.61 0.11
Br 1.60 -2.92 -0.70
H 1.10 0.08 -1.79
H -0.40 -0.46 -2.54
H -0.13 1.26 -2.28
H -2.60 -0.23 -1.22
H -2.57 0.38 0.44
H -2.31 1.48 -0.93
H -0.15 1.24 2.57
H -0.94 2.08 1.36
H 2.61 -1.50 1.62
H 2.72 0.16 1.61
H -0.52 -2.09 0.35

Product (Å), 3 kcal/mol from the start
C 0.02 0.31 -1.89
C -0.47 -0.06 -0.51
C -1.99 -0.02 -0.43
C 0.26 0.62 0.63
N 0.28 1.97 0.99
C 0.84 -0.50 1.09
N 1.66 -0.86 2.16
C 0.14 -1.36 0.12
Br 1.31 -2.49 -1.01
H 1.11 0.27 -1.95
H -0.40 -0.35 -2.65
H -0.29 1.33 -2.13
H -2.43 -0.71 -1.15
H -2.34 -0.28 0.57
H -2.36 0.98 -0.67
H 0.40 2.13 1.97
H -0.51 2.48 0.63
H 2.15 -1.72 1.97
H 2.34 -0.15 2.38
H -0.59 -2.08 0.50

Bond lengths, start to saddle to product (Å; atoms in order): C2–C8 3.07, 2.17, 1.57